Easiest reactions found, calculated (electronic energies, gas phase; products apart; machine-learned potential)

**O=C=NC(F)N1CC1**
  O=C(/N=C/F)N1CC1   barrier 38 ± 1 kcal/mol, reaction energy 6 ± 1 kcal/mol
  C=[N+]([CH2-])C(F)N=C=O   barrier 47 ± 1 kcal/mol, reaction energy 30 ± 1 kcal/mol
  O=C=N/C=N\CCF   barrier 64 ± 1 kcal/mol, reaction energy -13 ± 1 kcal/mol
  O=C=NCC/N=C\F   barrier 66 ± 2 kcal/mol, reaction energy -16 ± 1 kcal/mol
  C1=NC1.O=C/N=C/F   barrier 72 ± 1 kcal/mol, reaction energy 49 ± 1 kcal/mol
  OC1=N[C@@H](F)N2C[C@@H]12   barrier 84 ± 1 kcal/mol, reaction energy 0 ± 1 kcal/mol
  O=C1N[C@@H](F)N2C[C@@H]12   barrier 92 ± 1 kcal/mol, reaction energy -13 ± 1 kcal/mol